Computed reactant, transition state and product (gas phase, no zero-point energy; ±2 kJ/mol)

C/C(=C/N)N1CC1=O → C=C(O)/N=C(/C)C=N

16
reactant, positions in Å
C -1.17 -0.55 -1.52
C -0.57 -0.16 -0.21
C -1.01 -0.58 0.98
N -0.45 -0.32 2.22
N 0.48 0.78 -0.31
C 1.87 0.69 -0.89
C 1.50 1.21 0.44
O 1.79 1.62 1.53
H -1.93 -1.32 -1.38
H -0.41 -0.95 -2.19
H -1.63 0.30 -2.02
H -1.86 -1.25 1.00
H 0.18 0.48 2.28
H -1.08 -0.37 2.99
H 2.05 1.32 -1.75
H 2.34 -0.29 -0.91

16
transition state, 59 kJ/mol above the reactant
C -1.56 -0.33 -1.50
C -0.68 -0.04 -0.31
C -0.97 -0.60 0.90
N -0.23 -0.53 2.04
N 0.38 0.77 -0.57
C 2.37 0.66 -0.62
C 1.36 1.17 0.27
O 1.37 1.62 1.41
H -2.41 -0.94 -1.22
H -0.99 -0.86 -2.27
H -1.92 0.59 -1.94
H -1.87 -1.20 0.97
H 0.42 0.24 2.13
H -0.67 -0.85 2.88
H 2.47 1.04 -1.62
H 3.02 -0.13 -0.27

16
product, -44 kJ/mol relative to the reactant
C -1.69 -0.31 -1.45
C -0.69 -0.09 -0.34
C -1.28 -0.35 1.00
N -0.60 -0.50 2.08
N 0.50 0.24 -0.69
C 2.78 0.67 -0.59
C 1.61 0.57 0.07
O 1.56 0.87 1.39
H -2.10 -1.33 -1.41
H -1.21 -0.15 -2.41
H -2.54 0.37 -1.34
H -2.36 -0.47 0.99
H 0.86 0.33 1.82
H -1.20 -0.70 2.87
H 2.78 0.55 -1.66
H 3.69 0.88 -0.06

Changing bonds at start, saddle and product (Å; atoms numbered as listed): N4–H13 1.01, 1.02, 1.70; N5–C6 1.51, 1.99, 2.32; O8–H13 2.12, 1.82, 0.98


C=N/C(=C/S)SC → CSC1=NCC1S (ring closure (ring of 4))

14
reactant, positions in Å
C 1.45 1.37 0.71
N 1.21 0.54 -0.23
C -0.14 0.29 -0.55
C -1.01 1.29 -0.77
S -2.69 1.16 -1.24
S -0.56 -1.39 -0.83
C 0.37 -2.19 0.50
H 0.66 1.84 1.29
H 2.48 1.62 0.92
H -0.65 2.31 -0.74
H -2.82 -0.14 -0.94
H 0.21 -3.25 0.38
H 0.01 -1.86 1.47
H 1.43 -1.96 0.39

14
transition state, 123 kJ/mol above the reactant
C 0.69 1.56 0.97
N 1.09 0.42 0.33
C 0.01 0.15 -0.38
C -0.72 1.36 -0.60
S -2.43 1.44 -0.96
S -0.51 -1.42 -0.91
C 0.70 -2.43 -0.04
H -0.15 1.51 1.65
H 1.42 2.34 1.17
H -0.17 2.15 -1.09
H -2.80 0.44 -0.15
H 0.36 -3.46 -0.12
H 0.75 -2.13 1.00
H 1.68 -2.33 -0.49

14
product, -8 kJ/mol relative to the reactant
C 0.35 1.64 0.76
N 0.80 0.22 0.69
C -0.02 -0.00 -0.29
C -0.59 1.38 -0.45
S -2.36 1.62 -0.29
S -0.33 -1.46 -1.16
C 0.82 -2.53 -0.28
H -0.18 1.86 1.69
H 1.15 2.35 0.60
H -0.29 1.88 -1.37
H -2.50 0.90 0.82
H 0.71 -3.52 -0.72
H 0.56 -2.56 0.77
H 1.83 -2.17 -0.40

Bond lengths, start to saddle to product (Å; atoms in order): C1–C4 2.87, 2.12, 1.55


CN1N=C(N)SO1 → C/[N+]([O-])=N/C(N)=S (ring opening)

12
reactant, positions in Å
C 1.76 0.36 -0.68
N 0.40 0.24 -1.22
N -0.27 -0.76 -0.49
C -0.98 -0.28 0.46
N -1.62 -1.01 1.42
S -0.93 1.48 0.57
O -0.30 1.50 -0.98
H 2.25 -0.59 -0.86
H 2.26 1.15 -1.23
H 1.75 0.58 0.39
H -1.58 -2.01 1.24
H -2.54 -0.69 1.65

12
transition state, 32 kJ/mol above the reactant
C 1.81 0.35 -0.70
N 0.41 0.30 -1.09
N -0.30 -0.71 -0.47
C -1.04 -0.19 0.48
N -1.65 -1.04 1.35
S -1.15 1.51 0.75
O -0.22 1.42 -1.15
H 2.23 -0.64 -0.82
H 2.31 1.07 -1.33
H 1.85 0.67 0.35
H -1.58 -2.02 1.11
H -2.49 -0.74 1.79

12
product, -56 kJ/mol relative to the reactant
C 2.02 0.09 -0.68
N 0.59 0.29 -0.37
N 0.18 -0.25 0.70
C -1.17 0.09 1.02
N -2.06 -0.76 0.51
S -1.48 1.34 2.03
O -0.07 0.99 -1.16
H 2.45 -0.58 0.05
H 2.08 -0.31 -1.69
H 2.48 1.07 -0.65
H -1.80 -1.43 -0.19
H -3.04 -0.57 0.67

Bond lengths, start to saddle to product (Å; atoms in order): S6–O7 1.68, 2.12, 3.50